Lowest calculated barriers found (gas phase, electronic energies; reactants and products apart; machine-learned potential, ±4 kJ/mol)

reactant: CC1=C(NS)C1.Cl[C@@H]1O[C@@H]2O[C@@H]21
product: C=C(NS)C(=C)C(C=O)C=O.Cl
barrier: 196 kJ/mol
reaction energy: -341 kJ/mol